BrC1CO1 with 6 partners: lowest calculated barriers found (gas phase, no zero-point energy; reactants and products apart; closed-shell steps only; machine-learned potential)

| partner | products | barrier (eV) | reaction energy (eV) |
|---|---|---|---|
| methyl vinyl ether | CO[C@H]1C[C@@H](Br)CO1 | 2.62 ± 0.09 | -2.28 ± 0.02 |
| methylborane | B[C@H]1O[C@@H]1Br.C | 1.37 ± 0.02 | -0.15 ± 0.02 |
| 1,3-butadiene | C=CC(Br)CCC=O | 1.24 ± 0.03 | -2.08 ± 0.02 |
| vinyl alcohol | C=COC(Br)CO | 2.05 ± 0.02 | -1.34 ± 0.02 |
| hydrogen sulfide | Br.O=CCS | 1.09 ± 0.02 | -1.07 ± 0.02 |
| ethanol | CCOCC(O)Br | 1.68 ± 0.02 | -1.46 ± 0.02 |